Isomers, calculated energies in kcal/mol (gas phase, electronic energies; best shapes found; ±0.6 kcal/mol)

| isomer | energy |
|---|---|
| O=C1C=C(F)C(O)C1 | 0.0 |
| O=C1C(F)=CCC1O | 4.3 |
| O=C1CC=C(F)C1O | 7.4 |
| OC1=C(O)C(F)=CC1 | 13.2 |
| O=CC(=O)C/C=C/F | 19.2 |
| OC1=CC=C(F)C1O | 20.8 |
| O=C/C(F)=C\C[C]O | 70.3 |

| isomer | energy |
|---|---|
| C/C(CC=N)=N/O | 0.0 |
| C/C(CC=N)=N\O | 1.2 |
| CC(C)(C=N)N=O | 17.9 |
| C/C(=C/N)CN=O | 18.1 |
| C[C@]1(N=O)C[C@H]1N | 25.8 |